Calculated relative energies of isomers, kcal/mol (gas phase, no zero-point energy; best shapes found)

O=C1CCSC(=O)C1  0.0
O=C1C=C(O)CCS1  3.2 ± 0.6
O=C1C=C(O)SCC1  8.2 ± 0.6
O=C1CC(O)=CCS1  10.0 ± 0.6
O=C1CCOC(=S)C1  15.2 ± 0.6
C=CC(=O)CC(=O)S  17.7 ± 0.6
C=CC(=O)CC(O)=S  21.0 ± 0.6
O=C=CC(=O)CCS  21.5 ± 0.6
O=CCC(=O)CC=S  29.7 ± 0.6
C=C(O)SCC=C=O  41.2 ± 0.6

O=CCc1cccc(Br)c1  0.0
O=C/C=C1\C=CCC(Br)=C1  21.8 ± 0.7
O=C/C=C1/C=CC=C(Br)C1  23.9 ± 0.7
BrC1=C[C@H]2C=CO[C@H]2C=C1  32.5 ± 0.7

CSC(=O)C(=N)Cl  0.0
CSC(=N)C(=O)Cl  0.7 ± 0.5
N=C1SCC1(O)Cl  8.5 ± 0.5
CSC1=NC1(O)Cl  33.7 ± 0.5

C=C/C=C\C(=C=S)CC  0.0
CC#C/C=C(\C=S)CC  4.1 ± 0.6
C#C/C=C(/CC)C(C)=S  9.7 ± 0.6
CC=C=CC(=C=S)CC  11.6 ± 0.6
CC#CC1C(S)=C1CC  38.6 ± 0.6

CC(C)C1C=CCO1  0.0
C[C@H]1C[C@@H]2CCO[C@@H]21  3.0 ± 0.3
C=C[C@H]1C[C@H](C)[C@H]1O  12.3 ± 0.3

CN1CO[C@@H]2CC[C@@]1(O)SC2  0.0
CN(O)C1(C=O)CCCCS1  32.3 ± 0.8
CN(O)[C@]12CC[C@H](CS1)OC2  33.6 ± 0.8
CN(O)C1(CO)CCC=CS1  37.6 ± 0.8
CN(O)C1(CO)CC=CCS1  42.3 ± 0.8
CN(O)C1=CCC(CS)OC1  44.8 ± 0.8
CN(O)[C@H]1CC[C@H](C=S)OC1  47.5 ± 0.8